Calculated reactions and barriers (gas phase, electronic energies; closed-shell steps only; ±0.6 kcal/mol)

reactant: CN1C[C@@H](N)[C@H:1]2[CH2:2][C@@H:3]12
product: CN1CC(N)[C:1](=[CH2:2])[CH2:3]1
bonds: broken C1–H4, C2–C3; formed C3–H4
barrier: 66.0 kcal/mol
reaction energy: -6.5 kcal/mol

reactant: CN1C[C@@H:1]([NH2:2])[C@@H:3]2[C@H]1[CH2:4]2
product: CN1C[CH:1]=[CH:3]C1[CH2:4][NH2:2]
bonds: broken C1–N2, C3–C4; formed N2–C4
barrier: 80.3 kcal/mol
reaction energy: -6.6 kcal/mol

reactant: CN1C[C@@H](N)[C@H:1]2[CH2:2][C@@H:3]12
product: CN1CC(N)[CH2:1][CH:2]=[CH:3]1
bonds: broken C1–C3, C2–H4; formed C1–H4
barrier: 89.0 kcal/mol
reaction energy: -15.4 kcal/mol

reactant: CN1C[C@@H:1]([NH2:2])[C@H:3]2C[C@@H]12
product: CN(C[CH:1]=[NH:2])C1C[CH2:3]1
bonds: broken C1–C3, N2–H4; formed C3–H4
barrier: 98.1 kcal/mol
reaction energy: 13.3 kcal/mol